Calculated reactions, lowest barriers found (gas phase, electronic energies; reactants and products apart; closed-shell steps only; ±0.8 kcal/mol)

COC(=O)OCNC(C)=O.[SiH4]
1. COC(O[SiH3])OCNC(C)=O; activation energy 40.3 kcal/mol, ΔE -17.6 kcal/mol
2. CC(=O)NCO[SiH3].COC=O; activation energy 51.0 kcal/mol, ΔE -19.2 kcal/mol
COC(=O)OCP(C)C.[SiH4]
1. COC(O[SiH3])OCP(C)C; activation energy 42.4 kcal/mol, ΔE -18.9 kcal/mol
2. CO[SiH3].CP(C)COC=O; activation energy 48.9 kcal/mol, ΔE -17.6 kcal/mol
3. COC(O)([SiH3])OCP(C)C; activation energy 69.5 kcal/mol, ΔE 10.2 kcal/mol
4. COC(=O)O[SiH3].CP(C)C; activation energy 71.6 kcal/mol, ΔE -40.0 kcal/mol
5. C.CP(C)COC(=O)O[SiH3]; activation energy 76.7 kcal/mol, ΔE -40.1 kcal/mol
6. COC(=O)[SiH3].CP(C)CO; activation energy 77.3 kcal/mol, ΔE 6.7 kcal/mol
COC(=O)OCC(F)(F)F.[SiH4]
1. COC(O[SiH3])OCC(F)(F)F; activation energy 41.6 kcal/mol, ΔE -20.8 kcal/mol
2. CO[SiH3].O=COCC(F)(F)F; activation energy 48.1 kcal/mol, ΔE -18.0 kcal/mol
3. COC=O.FC(F)(F)CO[SiH3]; activation energy 48.2 kcal/mol, ΔE -20.7 kcal/mol
4. COC(=O)OC([SiH3])C(F)(F)F.[H][H]; activation energy 72.9 kcal/mol, ΔE 9.0 kcal/mol
5. C.O=C(O[SiH3])OCC(F)(F)F; activation energy 74.0 kcal/mol, ΔE -41.4 kcal/mol
6. CC(F)(F)F.COC(=O)O[SiH3]; activation energy 78.7 kcal/mol, ΔE -44.3 kcal/mol
7. COC(=O)OCC(F)F.F[SiH3]; activation energy 81.7 kcal/mol, ΔE -38.5 kcal/mol
COC(=O)OC.[SiH4]
1. COC(OC)O[SiH3]; activation energy 40.2 kcal/mol, ΔE -18.4 kcal/mol
2. COC=O.CO[SiH3]; activation energy 47.7 kcal/mol, ΔE -18.2 kcal/mol
3. COC(O)([SiH3])OC; activation energy 69.2 kcal/mol, ΔE 11.0 kcal/mol
4. C.COC(=O)O[SiH3]; activation energy 74.7 kcal/mol, ΔE -41.9 kcal/mol
5. CO.COC(=O)[SiH3]; activation energy 77.0 kcal/mol, ΔE 6.7 kcal/mol
6. COC(=O)OC[SiH3].[H][H]; activation energy 81.1 kcal/mol, ΔE 8.9 kcal/mol
CN(C)C.COC(=O)OCC=O
1. COC(=O)OCCO.[CH]N(C)C; activation energy 46.1 kcal/mol, ΔE 37.1 kcal/mol
2. COC(=O)OCC(O)CN(C)C; activation energy 86.8 kcal/mol, ΔE -19.3 kcal/mol
3. C.COC(=O)OCC(=O)N(C)C; activation energy 87.4 kcal/mol, ΔE -27.2 kcal/mol
CN(C)C.COC(=O)OCC(C)=O
1. COC(O)(CN(C)C)OCC(C)=O; activation energy 82.2 kcal/mol, ΔE 4.5 kcal/mol
CN(C)C.COCOC(=O)OC
1. CO.COCOC(=O)CN(C)C; activation energy 89.3 kcal/mol, ΔE 8.0 kcal/mol
C=C(C)COC(=O)OC.CP(C)C
1. C=C(C)CO.COC(=O)CP(C)C; activation energy 81.8 kcal/mol, ΔE 4.9 kcal/mol
2. COC(=O)OCC(C)CCP(C)C; activation energy 90.5 kcal/mol, ΔE -21.6 kcal/mol